Calculated relative energies of isomers, kcal/mol (electronic energies, gas phase; best shapes found; ±0.8 kcal/mol)

C[N+](C)(C1C=CC=C1)[B-](F)(F)F  0
C#CCC1C[N+](C)([B-](F)(F)F)C1  28
C#CC/C=C/[N+](C)(C)[B-](F)(F)F  33
C[N+](C)(/C=C/C1C=C1)[B-](F)(F)F  51

---

C/C=C(\C)CC(C)=O  0
C=C(C)C(C)C(C)=O  0
C=C(CC)CC(C)=O  1
C=C1C[C@@](C)(O)[C@H]1C  18

---

CC#C[C@@H]1C(=O)NC(=O)[C@H]1Br  0
CC#CCC(Br)C(=O)N=C=O  15
CC#C[C@@H]1C(=O)N=C(O)[C@H]1Br  16
CC#C[C@@H]1C(O)=NC(=O)[C@H]1Br  16
CC=C=CC(Br)C(=O)N=C=O  17
C=C=C=CC(Br)C(=O)NC=O  38
CC1=C=CC(=O)N/C(=C\Br)O1  44
CC1=C=C2[C@H](Br)C(=O)N[C@H]2O1  51

---

C=C=C(F)CC=O  0
C=C=C(F)OC=C  17
C=COCC#CF  34